Calculated barriers (gas phase, no zero-point energy; relative to separate molecules; from a machine-learned potential, ±0.7 kcal/mol)

CCC1C=CO1.N#CC([SiH3])Br
- CCC1=C[C@H](C(=N)[C@H]([SiH3])Br)O1: activation energy 38.9 kcal/mol
- CC[C@H]1OC[C@H]1[SiH2][C@@H](Br)C#N: activation energy 40.3 kcal/mol
- CCC1=C[C@H](/N=C/[C@H]([SiH3])Br)O1: activation energy 48.7 kcal/mol


C=NC(=O)C1=C(F)C1
- C#N.O=C=C1CC1F: activation energy 44.2 kcal/mol
- O=C=NCCC#CF: activation energy 50.3 kcal/mol
- C=N/C(O)=C1C=C/1F: activation energy 58.6 kcal/mol